Computed activation energies (electronic energies, gas phase; closed-shell steps only)

Reactions of C=CCC([SiH3])CC
- C/C=C/[SiH3].C=CC: activation energy 2.36 ± 0.02 eV  (loss of propene)
- CCC1CCC[SiH2]1: activation energy 2.49 ± 0.02 eV
- C=CC.CCC=[SiH2]: activation energy 2.76 ± 0.02 eV  (loss of propene)
- C[C@H]1CC[C@H]([SiH3])C1: activation energy 4.04 ± 0.02 eV
- C[C@H]1CCC[C@@H]1[SiH3]: activation energy 4.36 ± 0.02 eV

* * *

Reactions of CC/C(=C\COC)C1CC1
- C=CC(CC)C1CC1.C=O: activation energy 2.12 ± 0.02 eV  (loss of formaldehyde)
- C=C/C=C(/CC)CCOC: activation energy 2.60 ± 0.09 eV
- C=C/C(=C/C)C1CC1.CO: activation energy 2.80 ± 0.02 eV  (loss of methanol)
- C=C(C)/C(=C/COC)CC: activation energy 3.13 ± 0.09 eV
- C.C=C(/C=C/OC)C1CC1: activation energy 3.55 ± 0.02 eV  (loss of methane)

* * *

Reactions of CC[C@]1(N)C[C@](O)(F)SCS1
- CCC1(N)CC(=O)SCS1.F: activation energy 1.70 ± 0.03 eV  (loss of hydrogen fluoride)
- CCC(=N)CC(O)(F)SCS: activation energy 1.78 ± 0.03 eV
- CCC(N)(CC(=O)F)SCS: activation energy 1.91 ± 0.03 eV
- CCC1(N)C=C(O)SCS1.F: activation energy 2.45 ± 0.03 eV  (loss of hydrogen fluoride)
- CCC(N)(/C=C(\O)F)SCS: activation energy 3.16 ± 0.03 eV
- CCC1(N)C=C(F)SCS1.O: activation energy 3.45 ± 0.03 eV  (loss of water)

* * *

Reactions of O/C(=C\CCl)C1CC1
- O=C(CCCl)C1CC1: activation energy 2.56 ± 0.02 eV  ([1,3] hydrogen shift)
- C=C/C=C(/O)CCCl: activation energy 2.91 ± 0.09 eV

* * *

Reactions of C=NN=C1CC1
- C=C1C[N+](=C)[N-]1: activation energy 1.73 ± 0.09 eV  ([1,4] shift of a group)
- C=C1CCN=N1: activation energy 1.79 ± 0.09 eV  ([1,5] shift of a group)

* * *

Reactions of O=C(Br)C1=CCN1
- C=CC(=N)C(=O)Br: activation energy 1.28 ± 0.02 eV  (ring opening)
- BrC1=CCN1.[C-]#[O+]: activation energy 2.62 ± 0.02 eV  (loss of carbon monoxide)
- O/C(Br)=C1/C=CN1: activation energy 3.44 ± 0.02 eV  ([1,5] hydrogen shift)

* * *

Reactions of O=CC(=O)C1=CN1
- C=O.O=C=C1C=N1: activation energy 2.06 ± 0.02 eV  (loss of formaldehyde)
- N=CC#CO.[C-]#[O+]: activation energy 2.56 ± 0.02 eV  (loss of carbon monoxide)

* * *

Reactions of CC(C)[C@H](C)[Si@@H](C)N
- CCC(C)C.C[SiH]=N: activation energy 3.43 ± 0.02 eV